Computed reactions, easiest found (gas phase, electronic energies; reactants and products apart; closed-shell steps only)

product, barrier, reaction energy (kcal/mol)

# C=C(O)C(=O)Br.ClCC1(Cl)CO1
O/C(Br)=C(/O)C[C@H]1O[C@]1(Cl)CCl	63.3 ± 0.9	-6.5 ± 0.8
O/C(Br)=C(/O)C[C@H](Cl)[C@]1(Cl)CO1	66.7 ± 0.8	-3.9 ± 0.8


# CNCNCO.CO/C=N/O
CNCN(/C=N/O)CO.CO	41.1 ± 0.8	-8.7 ± 0.8


# CC#C[C@H]1S[C@H]1C
CC#C/C=C(\C)S	47.6 ± 2.1	-2.2 ± 0.5
C=CSC=C=CC	50.7 ± 0.5	7.9 ± 0.5
C=C=C=CC(C)S	57.8 ± 0.5	13.3 ± 0.5
CC#C/C(S)=C\C	59.2 ± 2.1	-0.1 ± 0.5
C=CC(S)C#CC	60.9 ± 0.5	7.1 ± 0.5


# CB(CN)CN
C.NCB1CN1	59.1 ± 0.4	17.2 ± 0.4


# O=C1[C@H]2C[C@H]2[Si@@H]1O
O=C[C@H]1C[C@H]1[SiH]=O	63.8 ± 0.5	14.2 ± 0.5
O=[SiH]C(=O)C1CC1	65.0 ± 0.5	18.3 ± 0.5
OC1=CC=C[SiH]1O	94.4 ± 2.1	-15.3 ± 0.5


# CN=C=C1CCCC1C
C=CCCCC#CNC	60.2 ± 0.7	31.5 ± 0.6
C=NC#CC(C)CCC	90.4 ± 2.1	25.6 ± 0.6


# C[C@]12CO[C@@]1(OC#CCl)S2
CC1(SC#CCl)COC1=O	25.4 ± 0.8	-52.8 ± 0.7
CC1(C(=O)OC#CCl)CS1	40.1 ± 2.1	-41.7 ± 0.7
C=C(C)SC(=O)OC#CCl	42.5 ± 0.7	-38.7 ± 0.7
CC1(C(=S)OC#CCl)CO1	45.5 ± 0.8	-8.7 ± 0.7
CC(C=O)C(=S)OC#CCl	52.4 ± 0.7	-29.6 ± 0.7
C=C1COC1(S)OC#CCl	58.9 ± 0.7	-2.9 ± 0.7
CC1=COC1(S)OC#CCl	64.8 ± 0.7	-0.5 ± 0.7


# C[C@H]1C[C@H]2CC[Si@]21O
CC1CCCC[Si]1=O	48.5 ± 0.6	-7.4 ± 0.6
CC[C@@H]1C[C@H](C)[Si]1=O	52.9 ± 0.6	9.9 ± 0.6
CCCC1CC[Si]1=O	55.4 ± 0.6	9.5 ± 0.6